Calculated reactions and barriers (electronic energies, gas phase; products apart; closed-shell steps only; from a machine-learned potential)

C[C@]1(N)[NH:1][C@:2]1([SiH3])[OH:3] → CC(N)([NH2:1])[C:2]([SiH3])=[O:3] (rearrangement): broken N1–C2, O3–H4; formed N1–H4; reaction energy -18.1 ± 0.5 kcal/mol, activation energy 40.0 ± 0.5 kcal/mol

C[C@@:1]1([NH2:2])[C@](O)([SiH3])[NH:3]1 → C[C:1](C(O)([SiH3])[NH2:3])=[NH:2] (rearrangement): broken C1–N3, N2–H4; formed N3–H4; reaction energy -15.2 ± 0.5 kcal/mol, activation energy 40.8 ± 0.5 kcal/mol

CN(C)C(F)C1=CC=C[CH2:1][O:2]1 → CN(C)C(F)C(/C=C\C=[CH2:1])=[O:2] (ring opening): broken C1–O2; reaction energy +2.0 ± 0.8 kcal/mol, activation energy 25.7 ± 0.8 kcal/mol

CN(C)[CH:1](C1=CC=[CH:3]CO1)[F:2] → CN(C)/[CH:1]=C1\C=C[CH:3]([F:2])CO1 ([1,5] shift of a group): broken C1–F2; formed F2–C3; reaction energy +6.0 ± 0.8 kcal/mol, activation energy 57.9 ± 0.8 kcal/mol

CN(C)[CH:1](F)[C:2]1=CC=CC[O:3]1 → CN(C)[C:1](F)=[C:2]=C/C=C\C[OH:3] (rearrangement): broken C1–H4, C2–O3; formed O3–H4; reaction energy +32.6 ± 0.8 kcal/mol, activation energy 91.7 ± 0.8 kcal/mol

C[NH:1][CH:2](C)[O:3]C=[O:4] → C(=[O:3])[OH:4].C/[N:1]=[CH:2]\C (loss of formic acid): broken N1–H5, C2–O3; formed O4–H5; reaction energy +17.2 ± 0.5 kcal/mol, activation energy 18.7 ± 0.5 kcal/mol

C[NH:1][CH:2](C)[O:3]C=[O:4] → C(=[O:3])[OH:4].C/[N:1]=[CH:2]/C (loss of formic acid): broken N1–H5, C2–O3; formed O4–H5; reaction energy +13.7 ± 0.5 kcal/mol, activation energy 19.0 ± 0.5 kcal/mol

CN[CH:1]([CH3:2])[O:3]C=[O:4] → C(=[O:3])[OH:4].CN[CH:1]=[CH2:2] (loss of formic acid): broken C1–O3, C2–H5; formed O4–H5; reaction energy +18.1 ± 0.5 kcal/mol, activation energy 30.5 ± 0.5 kcal/mol

C[NH:1][CH:2](C)[O:3][CH:4]=O → C[CH:2]=[O:3].C[NH:1][CH:4]=O (loss of acetaldehyde): broken N1–C2, O3–C4; formed N1–C4; reaction energy +11.2 ± 0.5 kcal/mol, activation energy 45.1 ± 0.5 kcal/mol

C[CH:3]([NH:2][CH3:1])[O:4]C=[O:5] → C(=[O:4])[O:5][CH3:1].C[CH:3]=[NH:2] (fragmentation): broken C1–N2, C3–O4; formed C1–O5; reaction energy +19.5 ± 0.5 kcal/mol, activation energy 89.2 ± 0.5 kcal/mol

C1S[C@@H]2C[C@H:3](N=[O:4])[N:2]([NH2:1])[C@H]12 → C1S[C@H](C/[CH:3]=N/[OH:4])[C@@H]1[N:2]=[NH:1] (rearrangement): broken N1–H5, N2–C3; formed O4–H5; reaction energy -4.8 ± 0.7 kcal/mol, activation energy 41.5 ± 0.7 kcal/mol

N[N:1]1[C@@H]2CS[C@@H]2C[C@@H:2]1N=O → [NH2+]=[N:1][C@@H]1CS[C@@H]1C/[CH:2]=N/[O-] (ring opening): broken N1–C2; reaction energy +35.7 ± 2.1 kcal/mol, activation energy 44.2 ± 2.1 kcal/mol

CC[C:1](=C=[NH:2])C(C)(Cl)O[SH:3] → CC[C@@H:1](C#[N:2])[C@@](C)(Cl)O[SH:3] (rearrangement): broken N2–H4, S3–H5; formed C1–H5, S3–H4; reaction energy -25.4 ± 0.7 kcal/mol, activation energy 37.5 ± 0.7 kcal/mol

CCC(=C=[NH:1])[C:2](C)(Cl)[O:3]S → CC/C(C#[N:1])=[C:2](/C)Cl.S[OH:3] (fragmentation): broken N1–H4, C2–O3; formed O3–H4; reaction energy -10.2 ± 0.7 kcal/mol, activation energy 49.4 ± 0.8 kcal/mol

CC[C:1](=C=[NH:2])[C:3](Cl)(OS)[CH3:4] → CC[C:1]#C[NH2:2].SO[C:3](Cl)=[CH2:4] (fragmentation): broken C1–C3, C4–H5; formed N2–H5; reaction energy +42.7 ± 0.7 kcal/mol, activation energy 72.4 ± 0.7 kcal/mol

N#CN1C[CH2:3][CH:2]1[BH2:1] → N#CN1C[CH:3]([BH2:1])[CH2:2]1 (rearrangement): broken B1–C2, B1–H4, C3–H5; formed B1–C3, B1–H5, C2–H4; reaction energy +0.5 ± 0.5 kcal/mol, activation energy 32.7 ± 0.5 kcal/mol

N#C[N:5]1[CH:2]([BH2:1])[CH2:3][CH2:4]1 → N#C/[N:5]=[CH:2]/[BH:1][CH2:4][CH3:3] (rearrangement): broken B1–H6, C2–C3, C4–N5; formed B1–C4, C3–H6; reaction energy -18.0 ± 0.5 kcal/mol, activation energy 55.3 ± 2.1 kcal/mol